Computed reactant, transition state and product (gas phase, electronic energies; ±0.6 kcal/mol)

C=C(C)OC(Br)CCO → CC(C)=O.OC/C=C\Br (loss of acetone)

Reactant (Å):
C -1.12 -2.22 0.78
C -0.82 -0.99 1.19
C -0.02 -0.66 2.40
O -1.40 0.07 0.50
C -0.59 0.96 -0.18
Br 0.09 2.42 1.01
C 0.58 0.32 -0.90
C 1.19 1.25 -1.94
O 0.25 1.67 -2.91
H -1.73 -2.38 -0.10
H -0.76 -3.08 1.33
H -0.59 -0.03 3.07
H 0.25 -1.58 2.92
H 0.89 -0.12 2.15
H -1.23 1.50 -0.85
H 1.34 0.00 -0.20
H 0.19 -0.57 -1.40
H 2.04 0.75 -2.41
H 1.56 2.16 -1.46
H 0.03 0.92 -3.46

Transition state (Å), 49.7 kcal/mol above it:
C -0.27 -1.80 0.55
C -0.79 -0.78 1.35
C -0.07 -0.32 2.60
O -1.76 -0.09 0.91
C -1.04 1.07 -0.64
Br -0.46 2.61 0.27
C -0.12 0.24 -1.30
C 1.30 0.68 -1.59
O 1.38 1.67 -2.60
H -0.93 -2.27 -0.16
H 0.59 -2.37 0.88
H -0.79 -0.22 3.40
H 0.71 -1.01 2.90
H 0.36 0.67 2.43
H -2.08 1.12 -0.91
H 0.06 -0.73 -0.47
H -0.59 -0.31 -2.12
H 1.89 -0.20 -1.86
H 1.74 1.12 -0.70
H 1.04 1.29 -3.41

Product (Å), at 0.2 kcal/mol:
C -0.05 -2.00 1.26
C -1.03 -1.08 1.94
C -0.70 -0.67 3.35
O -2.01 -0.66 1.36
C -0.35 0.91 -0.96
Br 0.80 1.57 0.39
C -0.08 1.09 -2.25
C 1.12 1.78 -2.81
O 1.21 1.63 -4.22
H -0.41 -2.26 0.27
H 0.09 -2.90 1.86
H -1.52 -0.08 3.77
H -0.52 -1.54 3.97
H 0.21 -0.07 3.34
H -1.23 0.42 -0.57
H 0.92 -1.50 1.17
H -0.81 0.73 -2.97
H 2.03 1.43 -2.32
H 1.06 2.86 -2.63
H 1.44 0.72 -4.41

Bond lengths, start to saddle to product (Å; atoms in order): O4–C5 1.38, 2.07, 3.26; C7–H16 1.09, 1.29, 4.41; C1–H16 3.46, 1.52, 1.09